Easiest reactions found, calculated (gas phase, no zero-point energy; reactants and products apart; machine-learned potential)

reaction, barrier, reaction energy (kJ/mol)
C=C=C1OC(C)=C1O -> C=C=C=C(O)C(C)=O | 99 ± 1 | -134 ± 2
C=C=C1OC(C)=C1O -> CC#COC(C)=C=O | 179 ± 1 | 10 ± 2
C=C=C1OC(C)=C1O -> C=C1[C]OC(C)=C1O | 200 ± 1 | -20 ± 1
C=C=C1OC(C)=C1O -> C=C=C1OC(C)C1=O | 262 ± 1 | -88 ± 1
CC/C(O)=C/O.CN1NN=C1SN -> CC/C(=C/O)OC1(SN)[N-]N[NH+]1C | 147 ± 4 | 132 ± 4
CC/C(O)=C/O.CN1NN=C1SN -> CC/C(=C/O)OC1=NNN1C.NS | 267 ± 4 | 31 ± 4
C#C/N=C(/N=C(\C)N)C(=N)N -> C#CN/C(=N\C(=C)N)C(=N)N | 120 ± 3 | 52 ± 3
C#C/N=C(/N=C(\C)N)C(=N)N -> C/C(N)=N\C1=C(N)NC=C=N1 | 220 ± 9 | 51 ± 3
C1=CCON=C1.O=C(Cl)CCCl -> ClCC[C@@H](Cl)O[C@@H]1C=CON=C1 | 166 ± 4 | -10 ± 4
C1=CCON=C1.O=C(Cl)CCCl -> ClC/C=C(/Cl)OC1CC=NOC1 | 178 ± 4 | 10 ± 4
C[C@@H]1O[C@H]2NO[C@@H]1CS2 -> C[C@@H]1OC=NO[C@@H]1CS | 153 ± 3 | -18 ± 3
C[C@@H]1O[C@H]2NO[C@@H]1CS2 -> C[C@H](O)[C@H]1CSC=NO1 | 214 ± 3 | -34 ± 3
C[C@@H]1O[C@H]2NO[C@@H]1CS2 -> C=C[C@H]1CS[C@@H](O)NO1 | 283 ± 3 | 33 ± 3
C[C@@H]1O[C@H]2NO[C@@H]1CS2 -> C[C@@H]1O[C@@]2(N)O[C@@H]1CS2 | 292 ± 3 | -193 ± 3
C[C@@H]1O[C@H]2NO[C@@H]1CS2 -> C[C@H]1C=CS[C@H](NO)O1 | 299 ± 3 | 10 ± 3
C[C@@]1(S)[C@@H]2CCN21 -> CC1=NCCC1S | 128 ± 9 | -176 ± 2
C[C@@]1(S)[C@@H]2CCN21 -> CC(=S)C1CCN1 | 228 ± 2 | -63 ± 2
C[C@@]1(S)[C@@H]2CCN21 -> CC(=S)N1CCC1 | 232 ± 2 | -117 ± 2
C[C@@]1(S)[C@@H]2CCN21 -> C=CC(C)(S)N=C | 249 ± 9 | -59 ± 2
CC(S)(CN)C/C=C/N -> C=CCN.CC(=S)CN | 201 ± 3 | 114 ± 3
CC(S)(CN)C/C=C/N -> C.N/C=C/CC(=S)CN | 375 ± 9 | 73 ± 3
CC(S)(CN)C/C=C/N -> C[C@@]1(S)CN[C@H](CN)C1 | 388 ± 3 | -33 ± 3
CC(S)(CN)C/C=C/N -> C=N.CC(S)C/C=C/N | 427 ± 3 | 101 ± 3
CC(=C=S)CF.CCNC(N)O -> CCNC(O)[NH2+]/C([S-])=C(\C)CF | 47 ± 4 | -37 ± 4
NC1=C(Cl)C(O)C1 -> C=C(N)/C(Cl)=C/O | 113 ± 2 | -32 ± 2
NC1=C(Cl)C(O)C1 -> N/C(=C\Cl)CC=O | 271 ± 2 | -55 ± 2
NC1=C(Cl)C(O)C1 -> NC1(O)CC=C1Cl | 278 ± 2 | 12 ± 2
NC1=C(Cl)C(O)C1 -> NC1=C(Cl)C=C1.O | 312 ± 2 | 223 ± 2
NC1=C(Cl)C(O)C1 -> C/C(N)=C(/Cl)C=O | 332 ± 2 | -86 ± 2
NC1=C(Cl)C(O)C1 -> OC1C[NH2+][C-]=C1Cl | 357 ± 9 | 172 ± 2
NC1=C(Cl)C(O)C1 -> CC(O)C(Cl)=C=N | 397 ± 2 | 30 ± 2
OC1NCN(O)[SiH2]1 -> NCN(O)[SiH2]C=O | 179 ± 2 | 25 ± 2
OC1NCN(O)[SiH2]1 -> O.ON1CN=C[SiH2]1 | 221 ± 2 | 38 ± 2
OC1NCN(O)[SiH2]1 -> O.OC1NC=N[SiH2]1 | 252 ± 2 | -165 ± 2
OC1NCN(O)[SiH2]1 -> O.OC1NCN=[SiH]1 | 263 ± 2 | -6 ± 2
OC1NCN(O)[SiH2]1 -> C=NC(O)[SiH2]NO | 264 ± 2 | 25 ± 2
C=C(C=S)N(P)C(=O)NC -> C=C(C=[SH+])N([PH-])C(=O)NC | 154 ± 9 | 125 ± 9
C=C(C=S)N(P)C(=O)NC -> C/C(C=S)=N/P.CN=C=O | 205 ± 3 | 87 ± 3
C=C(C=S)N(P)C(=O)NC -> C=C1C(S)O/C(=N\C)N1P | 217 ± 3 | 26 ± 3
C=C(C=S)N(P)C(=O)NC -> C=C(C=S)N(P)/C(O)=N\C | 223 ± 3 | 86 ± 3
C=C(C=S)N(P)C(=O)NC -> C=C(C=S)NP.CN=C=O | 226 ± 3 | 69 ± 3
C=C(C=S)N(P)C(=O)NC -> C/C(C=S)=N\P.CN=C=O | 270 ± 3 | 74 ± 3
C=C(C=S)N(P)C(=O)NC -> C=C=CSO/C(=N/P)NC | 280 ± 3 | 206 ± 3
C=C(C=S)N(P)C(=O)NC -> C#CC=S.CN/C(O)=N\P | 304 ± 3 | 224 ± 3
C=C(C=S)N(P)C(=O)NC -> C/N=C1\OCC(C=S)N1P | 407 ± 9 | 53 ± 3
B[C@]1(N)[C@@H]2[C@H](C)[C@@H]21 -> B/C(N)=C/C=C/C | 158 ± 2 | -160 ± 2